Calculated reactions, lowest barriers found (gas phase, electronic energies; products apart; machine-learned potential)

{"reactant": "C=c1cc(O)o/c1=C\\O", "reactions_kj_mol": [{"product": "OC1=CC2=C(O1)C(O)C2", "barrier": 205, "reaction_energy": 103, "error": 2, "type": "ring closure (ring of 4)"}, {"product": "O=C(O)/C=C1/C/C1=C/O", "barrier": 213, "reaction_energy": 22, "error": 2, "type": "[1,5] shift of a group"}, {"product": "C=C(C=C=O)/C(O)=C/O", "barrier": 243, "reaction_energy": 39, "error": 2}, {"product": "C=C1CC(=O)O/C1=C\\O", "barrier": 265, "reaction_energy": -76, "error": 2, "type": "[1,3] hydrogen shift"}, {"product": "Cc1cc(O)oc1C=O", "barrier": 305, "reaction_energy": -84, "error": 9, "type": "[1,5] hydrogen shift"}, {"product": "CC1=CC(=O)O/C1=C\\O", "barrier": 379, "reaction_energy": -123, "error": 2, "type": "[1,5] hydrogen shift"}]}


{"reactant": "C/C(O)=N\\C(C)N=O", "reactions_kj_mol": [{"product": "CC(=O)NC(C)N=O", "barrier": 136, "reaction_energy": -53, "error": 2, "type": "[1,3] hydrogen shift"}, {"product": "CC1=NC(C)(O)ON1", "barrier": 167, "reaction_energy": -91, "error": 2}, {"product": "C=C(O)/N=C/C.N=O", "barrier": 205, "reaction_energy": 153, "error": 9}]}


{"reactant": "C=N/C=C(/P)C(=C)C", "reactions_kj_mol": [{"product": "CC1=C(P)C=NCC1", "barrier": 93, "reaction_energy": -101, "error": 2, "type": "ring closure (ring of 6)"}, {"product": "C=C1CCN=CC1P", "barrier": 361, "reaction_energy": -77, "error": 2}]}


{"reactant": "CN1NC[C@@](C)(O)[C@@]1(C)O", "reactions_kj_mol": [{"product": "CNNCC(C)(O)C(C)=O", "barrier": 128, "reaction_energy": 17, "error": 3}, {"product": "C=C(O)C(C)(O)CNNC", "barrier": 276, "reaction_energy": 86, "error": 3}, {"product": "C=N[C@](C)(O)[C@](C)(O)CN", "barrier": 294, "reaction_energy": -57, "error": 3}, {"product": "CC1=CNN(C)C1(C)O.O", "barrier": 321, "reaction_energy": 51, "error": 3, "type": "loss of water"}, {"product": "CNN(C)C(C)(O)C(C)=O", "barrier": 325, "reaction_energy": 30, "error": 3}]}


{"reactant": "CCC(=O)[C@@H]1[C@H](N=O)CN1C", "reactions_kj_mol": [{"product": "C=[N+](C)C(/C=N/[O-])C(=O)CC", "barrier": 185, "reaction_energy": 85, "error": 9, "type": "ring opening"}, {"product": "C=NCC(/C=C(\\O)CC)N=O", "barrier": 216, "reaction_energy": -16, "error": 3}, {"product": "CCC(=O)C1/C(=N/O)CN1C", "barrier": 278, "reaction_energy": -54, "error": 3, "type": "[1,3] hydrogen shift"}]}


{"reactant": "CCC(=C/COC)/C=C/F", "reactions_kj_mol": [{"product": "CCC(/C=C\\OC)=C/CF", "barrier": 158, "reaction_energy": -13, "error": 3, "type": "[1,5] hydrogen shift"}, {"product": "C=CC(/C=C/F)CC.C=O", "barrier": 217, "reaction_energy": 55, "error": 3, "type": "loss of formaldehyde"}, {"product": "CCC(/C=C/OC)=C\\CF", "barrier": 268, "reaction_energy": -21, "error": 3, "type": "[1,5] hydrogen shift"}]}